Calculated reactions, lowest barriers found (gas phase, electronic energies; products apart; closed-shell steps only; ±2 kJ/mol)

{"reactant": "N=C1COCCO1", "reactions_kj_mol": [{"product": "C=COCC(N)=O", "barrier": 276, "reaction_energy": -53}, {"product": "C=COCC(=N)O", "barrier": 336, "reaction_energy": -5}, {"product": "O=C1COCCN1", "barrier": 340, "reaction_energy": -90, "type": "[1,3] shift of a group"}, {"product": "C=COC(=N)CO", "barrier": 347, "reaction_energy": 15}, {"product": "N=CCOCC=O", "barrier": 355, "reaction_energy": 54}, {"product": "N=C=COCCO", "barrier": 367, "reaction_energy": 129}, {"product": "COCCOC#N", "barrier": 434, "reaction_energy": 72}]}

---

{"reactant": "C[C@H](N)[C@@H](N)C(=N)S", "reactions_kj_mol": [{"product": "CC=N.N/C=C(\\N)S", "barrier": 209, "reaction_energy": 106}, {"product": "C[C@H](N)[C@@H](N)C#N.S", "barrier": 252, "reaction_energy": 36, "type": "loss of hydrogen sulfide"}, {"product": "C[C-](N)C([NH3+])C(=N)S", "barrier": 344, "reaction_energy": 282, "type": "[1,3] hydrogen shift"}, {"product": "CC(N)/C(N)=C(\\N)S", "barrier": 373, "reaction_energy": 22, "type": "[1,3] hydrogen shift"}]}